Calculated reaction path (electronic energies, gas phase; ±0.7 kcal/mol)

C=C(C(C)=N)C(C)(C)N → CC(C)(N)C1(C)CC1=N

23
reactant, positions in Å
C -0.382 0.031 1.829
C 0.103 0.006 0.580
C 1.446 -0.593 0.346
C 2.206 -1.132 1.532
N 1.919 -0.636 -0.844
C -0.686 0.554 -0.608
C -1.097 -0.603 -1.534
C -1.951 1.274 -0.159
N 0.146 1.562 -1.281
H -1.345 0.459 2.056
H 0.172 -0.370 2.663
H 1.656 -1.934 2.021
H 3.168 -1.522 1.204
H 2.382 -0.351 2.271
H 2.840 -1.069 -0.840
H -1.692 -0.205 -2.358
H -1.704 -1.335 -0.997
H -0.222 -1.099 -1.941
H -2.451 1.683 -1.038
H -1.714 2.099 0.511
H -2.651 0.597 0.330
H 0.939 1.097 -1.707
H -0.397 1.986 -2.025

23
transition state, 75 kcal/mol above the reactant
C 0.049 0.186 1.905
C 0.278 0.109 0.497
C 1.560 -0.513 0.206
C 1.965 -1.400 1.322
N 2.235 -0.307 -0.883
C -0.671 0.541 -0.593
C -1.066 -0.672 -1.446
C -1.924 1.200 -0.032
N 0.065 1.563 -1.349
H -0.979 0.213 2.253
H 0.667 0.901 2.449
H 1.369 -2.301 1.450
H 3.029 -1.542 1.486
H 0.834 -0.732 2.221
H 3.025 -0.943 -0.937
H -1.732 -0.350 -2.247
H -1.592 -1.420 -0.849
H -0.183 -1.129 -1.888
H -2.532 1.569 -0.857
H -1.660 2.045 0.600
H -2.530 0.496 0.539
H 0.947 1.165 -1.669
H -0.475 1.820 -2.166

23
product, +20 kcal/mol relative to the reactant
C -0.585 -1.327 1.295
C 0.323 -0.453 0.459
C 1.568 -1.058 0.002
C 1.695 -0.095 1.104
N 2.074 -1.845 -0.846
C -0.341 0.608 -0.425
C -1.431 -0.043 -1.280
C -0.935 1.711 0.440
N 0.702 1.221 -1.254
H -1.217 -1.955 0.668
H -1.225 -0.726 1.941
H 1.873 -0.460 2.107
H 2.115 0.870 0.856
H 0.007 -1.987 1.928
H 3.084 -1.898 -0.713
H -1.840 0.695 -1.972
H -2.253 -0.428 -0.676
H -1.014 -0.868 -1.861
H -1.384 2.481 -0.191
H -0.158 2.173 1.047
H -1.714 1.326 1.095
H 1.032 0.555 -1.944
H 0.307 2.000 -1.767

Bond lengths, start to saddle to product (Å; atoms in order): C4–H14 1.09, 1.59, 2.67; C1–H14 2.83, 1.25, 1.09; C2–C4 2.57, 2.41, 1.56


C#COC/C(C)=C1\CON1 → C=C(C)C1(C=C=O)CON1 ([3,3] sigmatropic shift)

19
reactant, positions in Å
C -2.684 -1.183 0.692
C -1.577 -1.641 0.808
O -0.389 -2.154 0.945
C 0.602 -1.575 0.041
C 0.801 -0.126 0.302
C 1.378 0.296 1.618
C 0.405 0.754 -0.611
C -0.245 0.758 -1.959
O -0.247 2.208 -1.912
N 0.486 2.182 -0.629
H -3.670 -0.803 0.614
H 1.497 -2.155 0.252
H 0.274 -1.763 -0.982
H 0.669 0.121 2.429
H 2.280 -0.272 1.844
H 1.638 1.353 1.609
H 0.353 0.384 -2.790
H -1.256 0.353 -1.997
H -0.136 2.610 0.054

19
transition state, 17 kcal/mol above the reactant
C -2.035 -0.290 0.589
C -1.485 -1.391 0.730
O -0.665 -2.310 0.794
C 0.977 -1.605 -0.061
C 0.940 -0.250 0.236
C 1.450 0.294 1.538
C 0.122 0.538 -0.534
C -0.499 0.520 -1.901
O -0.959 1.880 -1.647
N -0.100 1.918 -0.462
H -2.850 0.374 0.426
H 1.624 -2.264 0.498
H 0.670 -1.951 -1.038
H 0.659 0.274 2.291
H 2.283 -0.301 1.905
H 1.786 1.324 1.424
H 0.225 0.500 -2.715
H -1.322 -0.164 -2.071
H -0.640 2.251 0.330

19
product, -39 kcal/mol relative to the reactant
C -1.603 -0.263 0.375
C -1.530 -1.269 1.222
O -1.458 -2.149 1.973
C 1.416 -1.357 -0.542
C 0.880 -0.356 0.157
C 1.454 0.153 1.444
C -0.388 0.307 -0.306
C -0.611 0.532 -1.806
O -0.991 1.895 -1.543
N -0.336 1.807 -0.214
H -2.584 0.135 0.154
H 2.309 -1.862 -0.200
H 0.978 -1.697 -1.471
H 0.735 0.060 2.261
H 2.350 -0.400 1.714
H 1.702 1.210 1.349
H 0.312 0.484 -2.384
H -1.408 -0.030 -2.285
H -1.046 2.143 0.434

Bond lengths, start to saddle to product (Å; atoms in order): O3–C4 1.46, 1.98, 3.90; C1–C7 3.87, 2.57, 1.51